Computed reactions, easiest found (electronic energies, gas phase; products apart; closed-shell steps only; machine-learned potential, ±0.6 kcal/mol)

product, barrier, reaction energy (kcal/mol)

Reactions of N#CCCSSCC#N
N#CC=S.N#CCCS	64.6	32.2
N#CCC=S.N#CCS	73.2	32.0
C=CC#N.N#CCSS	75.0	25.3